Retro-[2+2] cycloaddition, calculated barrier (electronic energies, gas phase; closed-shell steps only; machine-learned potential)

barrier in kcal/mol
CP1CC[C@]12C[C@@]2(C)Br → C/P=C1\CC1(C)Br.C=C: 68.2 ± 2.1
CC[C@]12CC(=O)[C@H]1[C@H](F)[C@@H]2C → C=C=O.CCC1=C[C@H](F)[C@@H]1C: 46.7 ± 0.8
CCN1CNC1=O → C=N.CCN=C=O: 44.7 ± 0.5
C/C=C(/F)OC1(Br)CCC1=O → C/C=C(/F)OC(Br)=C=O.C=C: 57.5 ± 0.8
CO[C@H]1CC[C@]1(Cl)OC → C=C.CO/C=C(\Cl)OC: 72.4 ± 2.1
COC1(S)C[NH2+][BH-]1C → C=C(S)OC.CBN: 39.9 ± 0.6
C=C=NC1(F)OCN1N=C → C=C=NC(=O)F.C=NN=C: 38.1 ± 0.7
C[C@H]1[C@@H]2O[C@@H](F)N12 → CC1C=N1.O=CF: 52.9 ± 0.5
CC(C)[C@H]1C[C@@](C=O)(CN)O1 → C=C(C=O)CN.CC(C)C=O: 61.2 ± 0.8
CC[C@H]1C[C@H](O)C1=O → C=CO.CCC=C=O: 49.5 ± 0.3
CCN1CSC1 → C=NCC.C=S: 56.9 ± 2.0
O=NC(=O)[C@H]1O[C@H](O)[C@]12CN2 → O=CO.O=NC(=O)/C=C1/CN1: 69.3 ± 2.1